[1,5] hydrogen shift, calculated barrier (gas phase, no zero-point energy; closed-shell steps only; from a machine-learned potential, ±0.5 kcal/mol)

(barrier; kcal/mol)
C=C/C(S)=C(\N)F → C/C=C(/S)C(=N)F: 28
C=CC1=C(N)C1C → C/C=C1C(C)=C\1N: 58
C#CC1=C(C)CC=C1 → C=C=C1C=CCC1=C: 50
C/C=C1/BCNC1 → C=CC1=[BH-]C[NH2+]C1: 57
NC#CC1=CCO1 → N=C=C=C1CCO1: 59
C/C=C1/C(Br)=CC1C → CCC1=C(Br)C=C1C: 85
C#CC1=C(C)CC=C1 → C#CC1=CCC=C1C: 31
C=CC1=NC=C[SiH2]1 → C=CC1N=CC=[SiH]1: 36
C/C=C(F)/C(F)=C(/C)CC → C=C(CC)/C(F)=C(/F)CC: 77